Computed reactions, easiest found (electronic energies, gas phase; products apart; machine-learned potential, ±2 kJ/mol)

Reactant: CC(C)OC(=O)Cc1ccccc1
Product: C=CC.O=C(O)Cc1ccccc1
Barrier: 215 kJ/mol
Reaction energy: 82 kJ/mol

Reactant: CC(C)OC(=O)Cc1ccccc1
Product: CC(C)O[C@H]1C=C2C=CC=C[C@H]2O1
Barrier: 384 kJ/mol
Reaction energy: 217 kJ/mol